Computed activation energies (gas phase, no zero-point energy; relative to separate molecules; from a machine-learned potential)

reaction, barrier (kJ/mol)
C1=CCC=C1.N#CCCN>>N#CCCNC1C=CCC1  190 ± 3
C1=CCC=C1.N#CCCN>>NCC/C=N/C1C=CC=C1  196 ± 3
C1=CCC=C1.N#CCCN>>NCC=C=NC1CC=CC1  199 ± 3
C1=CCC=C1.N#CCCN>>N#C[C@@H](CN)[C@H]1C=CCC1  205 ± 9
C1=CCC=C1.N#CCCN>>N#CC(CN)C1CC=CC1  338 ± 3